Lowest calculated barriers found (electronic energies, gas phase; reactants and products apart; closed-shell steps only)

{
  "reactant": "NN.O=C=NCC(F)(F)F",
  "reactions_kcal_mol": [
    {
      "product": "NN/C(O)=N\\CC(F)(F)F",
      "barrier": 36,
      "reaction_energy": -10,
      "error": 1,
      "type": "addition"
    }
  ]
}

{
  "reactant": "NC(=O)OC(=O)CF",
  "reactions_kcal_mol": [
    {
      "product": "NC(=O)O.O=C=CF",
      "barrier": 42,
      "reaction_energy": 38,
      "error": 1
    },
    {
      "product": "N=C=O.O=C(O)CF",
      "barrier": 46,
      "reaction_energy": 10,
      "error": 1,
      "type": "loss of isocyanic acid"
    },
    {
      "product": "N=C(O)OC(=O)CF",
      "barrier": 54,
      "reaction_energy": 16,
      "error": 1,
      "type": "[1,3] hydrogen shift"
    },
    {
      "product": "NC(=O)O/C(O)=C\\F",
      "barrier": 76,
      "reaction_energy": 18,
      "error": 1,
      "type": "[1,3] hydrogen shift"
    }
  ]
}

{
  "reactant": "C=CC(CC)(CC)PC",
  "reactions_kcal_mol": [
    {
      "product": "C=P.CC=C(CC)CC",
      "barrier": 48,
      "reaction_energy": 27,
      "error": 1
    },
    {
      "product": "C/C=C(/CC)PC.C=C",
      "barrier": 59,
      "reaction_energy": 24,
      "error": 1,
      "type": "loss of ethylene"
    },
    {
      "product": "CCC1(CC)C(C)P1C",
      "barrier": 61,
      "reaction_energy": -5,
      "error": 2
    },
    {
      "product": "C=C/C(CC)=P\\C.CC",
      "barrier": 91,
      "reaction_energy": 17,
      "error": 1,
      "type": "loss of ethane"
    },
    {
      "product": "C=C.CCC(CC)=PC",
      "barrier": 94,
      "reaction_energy": 23,
      "error": 2,
      "type": "loss of ethylene"
    }
  ]
}

{
  "reactant": "CS.N#CCCN=C=O",
  "reactions_kcal_mol": [
    {
      "product": "CSC(=N)CCN=C=O",
      "barrier": 47,
      "reaction_energy": -13,
      "error": 1,
      "type": "addition"
    },
    {
      "product": "CSN([C]O)CCC#N",
      "barrier": 52,
      "reaction_energy": 34,
      "error": 1,
      "type": "addition"
    }
  ]
}

{
  "reactant": "C=C(O)CCP.FC1=COCS1",
  "reactions_kcal_mol": [
    {
      "product": "O=C(CCP)CC1(F)COCS1",
      "barrier": 29,
      "reaction_energy": -43,
      "error": 1,
      "type": "addition"
    },
    {
      "product": "O=C(CCP)C[C@H]1OCS[C@@H]1F",
      "barrier": 31,
      "reaction_energy": -43,
      "error": 1,
      "type": "addition"
    },
    {
      "product": "O/C(=C\\CP)CC1(F)COCS1",
      "barrier": 34,
      "reaction_energy": -35,
      "error": 1,
      "type": "addition"
    }
  ]
}

{
  "reactant": "C=C=CCCOCC",
  "reactions_kcal_mol": [
    {
      "product": "C#CC.C=COCC",
      "barrier": 56,
      "reaction_energy": 19,
      "error": 1
    },
    {
      "product": "C=C.C=C=CCCO",
      "barrier": 74,
      "reaction_energy": 18,
      "error": 1,
      "type": "loss of ethylene"
    },
    {
      "product": "C=C=CCC.CC=O",
      "barrier": 89,
      "reaction_energy": 3,
      "error": 2,
      "type": "loss of acetaldehyde"
    },
    {
      "product": "C#CCC(C)OCC",
      "barrier": 103,
      "reaction_energy": -2,
      "error": 1
    }
  ]
}

{
  "reactant": "CN=C=O.O=COO",
  "reactions_kcal_mol": [
    {
      "product": "CNC(=O)OOC=O",
      "barrier": 31,
      "reaction_energy": -18,
      "error": 1,
      "type": "addition"
    },
    {
      "product": "C=NC(=O)OCOO",
      "barrier": 55,
      "reaction_energy": 8,
      "error": 1,
      "type": "addition"
    },
    {
      "product": "CNC(=O)C(=O)OO",
      "barrier": 62,
      "reaction_energy": -18,
      "error": 1,
      "type": "addition"
    }
  ]
}

{
  "reactant": "Br.COCN=C=O",
  "reactions_kcal_mol": [
    {
      "product": "COC/N=C(/O)Br",
      "barrier": 25,
      "reaction_energy": 2,
      "error": 1,
      "type": "addition"
    },
    {
      "product": "COCBr.N=C=O",
      "barrier": 33,
      "reaction_energy": -3,
      "error": 1
    },
    {
      "product": "CO.O=C=NCBr",
      "barrier": 44,
      "reaction_energy": 1,
      "error": 1
    },
    {
      "product": "CBr.O=C=NCO",
      "barrier": 52,
      "reaction_energy": -6,
      "error": 1
    }
  ]
}

{
  "reactant": "Br.CS(=O)CN=C=O",
  "reactions_kcal_mol": [
    {
      "product": "CS(=O)C/N=C(/O)Br",
      "barrier": 28,
      "reaction_energy": 2,
      "error": 1,
      "type": "addition"
    }
  ]
}

{
  "reactant": "[N-]=[N+]=N/C=C\\C1CC1",
  "reactions_kcal_mol": [
    {
      "product": "C1=NC1C1CC1.N#N",
      "barrier": 33,
      "reaction_energy": -25,
      "error": 2,
      "type": "loss of nitrogen"
    }
  ]
}

{
  "reactant": "Br.O=C=NCc1ccc(Cl)cc1",
  "reactions_kcal_mol": [
    {
      "product": "O=C=NCC1=CC=C(Cl)CC1Br",
      "barrier": 42,
      "reaction_energy": 10,
      "error": 1,
      "type": "addition"
    },
    {
      "product": "O=C=NC[C@H]1C=CC(Cl)=C[C@@H]1Br",
      "barrier": 43,
      "reaction_energy": 12,
      "error": 1,
      "type": "addition"
    },
    {
      "product": "O=C=NCC1=CCC(Cl)(Br)C=C1",
      "barrier": 46,
      "reaction_energy": 15,
      "error": 1,
      "type": "addition"
    }
  ]
}

{
  "reactant": "O=C1OC1C#CO",
  "reactions_kcal_mol": [
    {
      "product": "O=C=C=CC(=O)O",
      "barrier": 26,
      "reaction_energy": -43,
      "error": 1
    },
    {
      "product": "O=CC#CO.[C-]#[O+]",
      "barrier": 32,
      "reaction_energy": -13,
      "error": 1,
      "type": "retro-[2+1] cycloaddition"
    }
  ]
}